[1,2] hydrogen shift: 6 computed examples (electronic energies, gas phase; closed-shell steps only)

barrier, reaction energy in kcal/mol
- FCN1CCCC[SiH]1N=S → FCN1CCCC/[Si]1=[NH+]/[S-]: 44.2 ± 2.1, 3.7 ± 2.1
- CC(C)=C(C)OC1NN=CO1 → CC(C)=C(C)OC1NN[C]O1: 67.7 ± 0.8, 31.7 ± 0.8
- C1=NCCO1 → [C]1NCCO1: 71.3 ± 0.3, 26.5 ± 0.3
- FC1C=C(Cl)S1 → FC1=[S+][C-](Cl)C1: 64.1 ± 0.5, 37.9 ± 0.4
- CSC1=NCCO1 → CSC1=[NH+][CH-]CO1: 86.1 ± 0.5, 49.7 ± 0.5
- C1=NNCC1=C1CC1 → [C]1NNCC1=C1CC1: 76.4 ± 0.6, 38.3 ± 0.6